Computed reactant, transition state and product (electronic energies, gas phase; machine-learned potential, ±0.6 kcal/mol)

CC[C@H](C(C)=O)[Si@@H](C)S → CCC/C(C)=[O+]\[SiH](C)[S-]

23
reactant, positions in Å
C 0.71 -1.71 -2.03
C 0.09 -0.34 -1.82
C -0.37 -0.11 -0.37
C -1.14 1.18 -0.22
C -2.26 1.18 0.79
O -0.86 2.16 -0.86
Si 1.11 -0.07 0.82
C 1.04 1.32 2.05
S 1.19 -1.86 1.99
H 0.98 -1.86 -3.07
H 1.61 -1.84 -1.44
H 0.01 -2.50 -1.75
H 0.80 0.44 -2.09
H -0.77 -0.22 -2.48
H -1.01 -0.94 -0.05
H -2.55 2.20 1.02
H -1.97 0.65 1.70
H -3.11 0.64 0.37
H 2.32 0.06 -0.01
H 0.98 2.28 1.53
H 0.18 1.24 2.72
H 1.94 1.32 2.66
H 1.13 -2.69 0.95

23
transition state, 53.8 kcal/mol above the reactant
C 0.92 -1.83 -1.98
C 0.18 -0.52 -1.78
C -0.39 -0.37 -0.37
C -1.16 0.91 -0.13
C -2.22 0.87 0.94
O -0.94 1.90 -0.79
Si 1.32 0.07 0.96
C 0.91 1.58 1.95
S 1.39 -1.73 1.86
H 1.25 -1.93 -3.01
H 1.80 -1.90 -1.33
H 0.28 -2.68 -1.75
H 0.83 0.33 -2.00
H -0.66 -0.45 -2.48
H -1.09 -1.19 -0.17
H -2.46 1.88 1.26
H -1.90 0.26 1.79
H -3.11 0.40 0.52
H 2.22 0.41 -0.16
H 0.68 2.45 1.33
H 0.11 1.39 2.65
H 1.82 1.80 2.52
H 0.22 -1.14 0.60

23
product, +2.4 kcal/mol relative to the reactant
C 0.29 -2.36 -2.02
C -0.03 -0.95 -1.56
C -0.80 -0.98 -0.22
C -1.07 0.38 0.29
C -2.47 0.88 0.34
O -0.17 1.15 0.68
Si 1.67 0.90 1.02
C 1.82 2.32 2.20
S 2.06 -0.96 1.60
H 0.81 -2.35 -2.97
H 0.93 -2.85 -1.29
H -0.62 -2.95 -2.13
H 0.90 -0.39 -1.41
H -0.62 -0.42 -2.31
H -1.74 -1.52 -0.35
H -2.51 1.91 0.66
H -3.03 0.25 1.03
H -2.93 0.76 -0.64
H 2.07 1.36 -0.33
H 1.41 3.24 1.77
H 1.31 2.10 3.13
H 2.87 2.49 2.42
H -0.16 -1.48 0.51

Changing bonds at start, saddle and product (Å; atoms numbered as listed): C3–Si7 1.91, 2.21, 3.34; S9–H23 1.34, 1.81, 2.53; C3–H23 3.26, 1.38, 1.10; O6–Si7 3.42, 3.39, 1.89


N#C[C@](F)(Cl)[C@@H]1CO1 → CC(=O)C(F)(Cl)C#N

11
reactant, positions in Å
N 0.03 -2.63 -0.58
C 0.36 -1.52 -0.68
C 0.77 -0.11 -0.75
F 0.81 0.27 -2.05
Cl 2.41 0.05 -0.07
C -0.15 0.80 0.00
C -0.98 0.32 1.10
O -1.53 0.56 -0.21
H 0.17 1.84 -0.04
H -1.30 1.02 1.86
H -0.94 -0.72 1.39

11
transition state, 62.2 kcal/mol above the reactant
N 0.35 -2.73 -0.74
C 0.51 -1.59 -0.76
C 0.68 -0.13 -0.76
F 0.77 0.32 -2.03
Cl 2.18 0.29 0.09
C -0.53 0.57 -0.09
C -0.69 0.28 1.35
O -1.64 0.53 -0.81
H -0.27 1.66 -0.04
H -0.06 0.79 2.07
H -1.64 -0.11 1.68

11
product, -23.8 kcal/mol relative to the reactant
N 0.77 -2.66 -0.17
C 0.74 -1.57 -0.54
C 0.63 -0.16 -0.95
F 0.58 -0.09 -2.29
Cl 2.04 0.74 -0.37
C -0.65 0.49 -0.34
C -0.73 0.52 1.16
O -1.47 0.94 -1.09
H -0.31 1.47 1.51
H -0.17 -0.29 1.62
H -1.78 0.48 1.45

Bond lengths, start to saddle to product (Å; atoms in order): C6–H9 1.08, 1.12, 2.11; C7–O8 1.43, 2.38, 2.40; C7–H9 2.22, 2.01, 1.09


CO[C@@]1(C)N[C@@H](C)O1 → CC=O.COC(C)=N (retro-[2+2] cycloaddition)

19
reactant, positions in Å
C -0.28 -0.50 -2.19
O 0.11 -1.42 -1.18
C 0.22 -0.90 0.08
C 0.63 -2.03 0.99
N 0.98 0.35 0.20
C -0.18 0.89 0.93
C -0.72 2.20 0.43
O -0.98 -0.24 0.53
H -0.27 -1.06 -3.12
H 0.43 0.33 -2.25
H -1.28 -0.12 -2.00
H 1.61 -2.41 0.69
H -0.10 -2.83 0.93
H 0.68 -1.67 2.02
H 1.82 0.26 0.76
H -0.05 0.90 2.01
H -0.02 3.00 0.66
H -1.67 2.42 0.92
H -0.87 2.16 -0.65

19
transition state, 39.1 kcal/mol above the reactant
C -0.41 -0.43 -2.06
O -0.03 -1.42 -1.08
C 0.49 -1.03 0.03
C 0.87 -2.15 0.94
N 0.94 0.24 0.22
C -0.43 0.87 0.87
C -0.69 2.24 0.29
O -1.33 -0.06 0.66
H -0.41 -0.96 -3.01
H 0.31 0.38 -2.06
H -1.40 -0.08 -1.79
H 1.94 -2.34 0.82
H 0.31 -3.04 0.69
H 0.67 -1.85 1.96
H 1.65 0.23 0.94
H -0.08 0.98 1.91
H 0.15 2.92 0.44
H -1.56 2.65 0.79
H -0.92 2.17 -0.78

19
product, -4.3 kcal/mol relative to the reactant
C 0.18 -0.45 -1.98
O 0.70 -1.46 -1.11
C 1.14 -1.04 0.08
C 1.62 -2.20 0.90
N 1.13 0.19 0.40
C -1.79 1.01 0.90
C -1.56 2.30 0.18
O -2.42 0.08 0.45
H -0.06 -0.96 -2.90
H 0.93 0.32 -2.14
H -0.71 -0.01 -1.54
H 2.40 -2.73 0.36
H 0.80 -2.89 1.06
H 2.01 -1.86 1.86
H 1.51 0.30 1.33
H -1.33 0.93 1.90
H -0.49 2.37 -0.04
H -1.83 3.13 0.82
H -2.13 2.33 -0.74

Changing bonds at start, saddle and product (Å; atoms numbered as listed): C3–O8 1.44, 2.16, 3.75; N5–C6 1.47, 1.64, 3.07